Substituent effects on [R]COP(=O)(OC)OC (loss of formaldehyde), computed (gas phase, no zero-point energy; closed-shell steps only; lowest routes found; from a machine-learned potential, ±3 kJ/mol)

R = isopropyl: COP(=O)(OC)OCC(C)C → C=O.CO[PH](=O)OCC(C)C

barrier, kJ/mol
COP(=O)(OC)OCC(C)=O → C=O.CO[PH](=O)OCC(C)=O: 439
C#CCOP(=O)(OC)OC → C#CCO[PH](=O)OC.C=O: 443
COP(=O)(OC)OCP(C)C → C=O.CO[PH](=O)OCP(C)C: 424
COP(=O)(OC)OCC(C)C → C=O.CO[PH](=O)OCC(C)C: 446
COP(=O)(OC)OCCl → C=O.CO[PH](=O)OCCl: 409
COP(=O)(OC)OCBr → C=O.CO[PH](=O)OCBr: 412